Easiest reactions found, calculated (gas phase, no zero-point energy; relative to separate molecules; machine-learned potential, ±4 kJ/mol)

From C=C1C(=O)C1O.FCC1(S)CC1

| product | barrier (kJ/mol) | reaction energy (kJ/mol) |
|---|---|---|
| O=C1[C@@H](CSC2(CF)CC2)[C@H]1O | 150 | -138 |
| OC1=C(C[C@@H]2C[C@]2(S)CF)[C@H]1O | 221 | -98 |